Easiest reactions found, calculated (gas phase, electronic energies; relative to separate molecules; products apart, ions in contact; closed-shell steps only)

CCC1O/C(=C(\N)P)C1=S
* CCC1OC(C(N)=P)=C1S, ΔE +5.8 ± 0.7 kcal/mol   barrier 19.1 ± 0.7 kcal/mol  ([1,5] hydrogen shift)
* CCC1S/C1=C(/[O-])C(=[NH2+])P, ΔE +13.1 ± 0.7 kcal/mol   barrier 37.2 ± 0.7 kcal/mol  ([1,4] shift of a group)
* CC[C@H]1OC2=C1SP[C@@H]2N, ΔE 0.0 ± 0.7 kcal/mol   barrier 46.7 ± 0.7 kcal/mol
* CCC=O.NC(P)=C=C=S, ΔE +20.0 ± 0.7 kcal/mol   barrier 73.6 ± 0.7 kcal/mol  (retro-[2+2] cycloaddition)
C=CC1=C(S)C(=O)CC1(C)C
* C/C=C1\C(=S)C(=O)CC1(C)C, ΔE +8.3 ± 0.8 kcal/mol   barrier 29.9 ± 0.8 kcal/mol  ([1,5] hydrogen shift)
* C=CC1=C(S)C(O)=CC1(C)C, ΔE +14.9 ± 0.8 kcal/mol   barrier 79.9 ± 0.8 kcal/mol  ([1,3] hydrogen shift)
O=C(F)/N=C1\CCCO1
* O=C=NC1(F)CCCO1, ΔE +1.4 ± 0.6 kcal/mol   barrier 31.9 ± 0.6 kcal/mol  ([1,3] shift of a group)
* O/C(F)=N\C1=CCCO1, ΔE +20.1 ± 0.6 kcal/mol   barrier 36.8 ± 0.6 kcal/mol  ([1,5] hydrogen shift)
* F.O=C=NC1=CCCO1, ΔE +21.8 ± 0.6 kcal/mol   barrier 44.3 ± 0.6 kcal/mol  (loss of hydrogen fluoride)
* C=CC/C(O)=N\C(=O)F, ΔE +8.7 ± 0.6 kcal/mol   barrier 80.5 ± 0.6 kcal/mol
C#CC(/C=C/C)(CO)ON
* C#C/C(=C/CC)ON.C=O, ΔE +19.2 ± 0.7 kcal/mol   barrier 46.8 ± 0.7 kcal/mol  (loss of formaldehyde)
* C=C[C@H]1C(=C)[C@]1(CO)ON, ΔE +4.5 ± 0.7 kcal/mol   barrier 53.6 ± 0.7 kcal/mol
* C#CC.C=C=C(CO)ON, ΔE +36.1 ± 0.7 kcal/mol   barrier 71.3 ± 0.7 kcal/mol
* C=C1OCC1(/C=C/C)ON, ΔE -10.2 ± 0.7 kcal/mol   barrier 76.8 ± 0.7 kcal/mol
N=C(Br)CO.OCC1NN1
* N#CCO.OCC1N[NH2+]1.[Br-], ΔE -15.7 ± 0.7 kcal/mol   barrier 11.5 ± 0.7 kcal/mol  (loss of bromide)
* Br.N=C(CO)N1NC1CO, ΔE +0.2 ± 0.7 kcal/mol   barrier 15.9 ± 0.7 kcal/mol
* Br.N=C(CO)OCC1NN1, ΔE -2.5 ± 0.7 kcal/mol   barrier 26.4 ± 0.7 kcal/mol
C/C=C(\N)NC#CCl
* CC1C(Cl)=[C-][NH+]=C1N, ΔE -3.1 ± 0.6 kcal/mol   barrier 31.1 ± 0.6 kcal/mol  (ring closure (ring of 5))
* CC/C(N)=N/C#CCl, ΔE -16.2 ± 0.6 kcal/mol   barrier 50.9 ± 0.6 kcal/mol  ([1,3] hydrogen shift)
* C/C=C(\[NH-])[NH+]=C=CCl, ΔE +30.6 ± 2.1 kcal/mol   barrier 51.9 ± 0.6 kcal/mol  ([1,5] hydrogen shift)
* CC#CN.N=C=CCl, ΔE +24.1 ± 0.6 kcal/mol   barrier 63.6 ± 0.6 kcal/mol
* CC1C(Cl)=CN=C1N, ΔE -54.0 ± 0.6 kcal/mol   barrier 67.9 ± 0.6 kcal/mol
CONCF.FC=C=CBr
* C=NOC.F/C=C(/F)CBr, ΔE -22.4 ± 0.7 kcal/mol   barrier 50.5 ± 0.7 kcal/mol
O=C1NCC[C@H]2CCN[C@@H]12
* OC1=NCC[C@H]2CCN[C@@H]12, ΔE +10.6 ± 0.7 kcal/mol   barrier 44.0 ± 0.7 kcal/mol  ([1,3] hydrogen shift)
* O[C@@]12NCC[C@H]3CCN1[C@H]32, ΔE +36.2 ± 0.7 kcal/mol   barrier 57.9 ± 0.7 kcal/mol
* [O-]C1=C2[NH2+]CCC2CCN1, ΔE +34.6 ± 0.7 kcal/mol   barrier 66.9 ± 0.7 kcal/mol  ([1,2] hydrogen shift)
* C=C[C@H]1CCN[C@H]1C(=N)O, ΔE +25.7 ± 0.7 kcal/mol   barrier 82.2 ± 0.7 kcal/mol